Lowest calculated barriers found (gas phase, electronic energies; relative to separate molecules; products apart, ions in contact; closed-shell steps only)

From C=C(C#CCC)OC
→ C=C=C=CCC.C=O: activation energy 58 ± 1 kcal/mol; reaction energy 23 ± 1 kcal/mol  (loss of formaldehyde)

* * *

From C#CC(O)(O)O.CC1=C(N)P1
→ C=C(C(O)(O)O)C1(C)PC1=N: activation energy 28 ± 1 kcal/mol; reaction energy -48 ± 1 kcal/mol  (addition)
→ CC1(/C=C/C(O)(O)O)PC1=N: activation energy 35 ± 1 kcal/mol; reaction energy -45 ± 1 kcal/mol  (addition)
→ C=C1PC1(N)C(=C)C(O)(O)O: activation energy 37 ± 1 kcal/mol; reaction energy -46 ± 1 kcal/mol  (addition)
→ CC1(C(N)=P)C=C1C(O)(O)O: activation energy 46 ± 2 kcal/mol; reaction energy -28 ± 1 kcal/mol

* * *

From CSN1CNCN1C
→ C[N+]1=NCNC1.C[S-]: activation energy 34 ± 1 kcal/mol; reaction energy 17 ± 1 kcal/mol  (dissociation)
→ C=NCNCNSC: activation energy 54 ± 2 kcal/mol; reaction energy -9 ± 1 kcal/mol
→ C=NCN(NC)SC: activation energy 63 ± 1 kcal/mol; reaction energy 10 ± 1 kcal/mol
→ C=NCN(C)/N=[SH]/C: activation energy 64 ± 1 kcal/mol; reaction energy 46 ± 1 kcal/mol
→ CSN1[CH-]NC[NH+]1C: activation energy 76 ± 1 kcal/mol; reaction energy 70 ± 1 kcal/mol  (hydrogen shift)
→ CN1CNCN(C)S1: activation energy 78 ± 2 kcal/mol; reaction energy -11 ± 1 kcal/mol
→ C=S.CN1CNCN1: activation energy 79 ± 1 kcal/mol; reaction energy 18 ± 1 kcal/mol

* * *

From C1NOC2=C(NCO2)O1
→ C=N.O=C1NCOC1=O: activation energy 12 ± 1 kcal/mol; reaction energy -62 ± 1 kcal/mol  (retro-[4+2] cycloaddition)
→ O=C1OCNC12NCO2: activation energy 14 ± 1 kcal/mol; reaction energy -58 ± 1 kcal/mol  ([1,3] shift of a group)